Easiest reactions found, calculated (gas phase, electronic energies; reactants and products apart; closed-shell steps only)

From C=C1OC[C@@]2(F)C[C@]1(C)C2
  CC1=C2CCC(F)(CO2)C1   ΔE 31 ± 1 kcal/mol, Ea = 72 ± 2 kcal/mol
  C=C1OCC2=CC1(C)C2.F   ΔE 61 ± 1 kcal/mol, Ea = 93 ± 1 kcal/mol
  C=C1CC(C)(F)COC1=C   ΔE -5 ± 1 kcal/mol, Ea = 94 ± 1 kcal/mol
  C=C[C@@]1(C)C[C@@](F)(C=O)C1   ΔE 6 ± 1 kcal/mol, Ea = 112 ± 1 kcal/mol
  C#COC[C@@]1(F)C[C@H](C)C1   ΔE 44 ± 1 kcal/mol, Ea = 119 ± 1 kcal/mol
From C=CCOC(F)(Cl)NC
  C=CCO/C(F)=N\C.Cl   ΔE 14 ± 1 kcal/mol, Ea = 21 ± 1 kcal/mol
  C=CCCl.CNC(=O)F   ΔE -14 ± 1 kcal/mol, Ea = 38 ± 1 kcal/mol
  C=CCO/C(Cl)=N/C.F   ΔE 9 ± 1 kcal/mol, Ea = 41 ± 1 kcal/mol
  C=CCO/C(Cl)=N\C.F   ΔE 15 ± 1 kcal/mol, Ea = 44 ± 1 kcal/mol
  C=CCF.CNC(=O)Cl   ΔE -5 ± 1 kcal/mol, Ea = 48 ± 1 kcal/mol
  C[C@H]1CO[C@](F)(Cl)N1C   ΔE -17 ± 1 kcal/mol, Ea = 61 ± 1 kcal/mol
From CO/C=N/C(C)(C)F
  CN(C=O)C(C)(C)F   ΔE -12 ± 1 kcal/mol, Ea = 60 ± 1 kcal/mol
  C=C(C)/N=C/OC.F   ΔE 20 ± 1 kcal/mol, Ea = 61 ± 1 kcal/mol
  C=O.[CH]NC(C)(C)F   ΔE 63 ± 1 kcal/mol, Ea = 92 ± 1 kcal/mol
  COC(C)/N=C(/C)F   ΔE 7 ± 1 kcal/mol, Ea = 98 ± 1 kcal/mol
From C=CCC(C)(CN)SNO
  C[C@H]1C[C@@](C)(SNO)CN1   ΔE -12 ± 1 kcal/mol, Ea = 58 ± 1 kcal/mol
  C=C(CN)SNO.C=CC   ΔE 23 ± 1 kcal/mol, Ea = 64 ± 1 kcal/mol
  CC1(CN)CCCONS1   ΔE -8 ± 1 kcal/mol, Ea = 64 ± 1 kcal/mol
From [C-]#[N+]/C=N/C(C)(Cl)Br
  Cl.[C-]#[N+]/C=N/C(=C)Br   ΔE 14 ± 1 kcal/mol, Ea = 41 ± 1 kcal/mol
  [C-]#[N+]C(Cl)/N=C(/C)Br   ΔE -3 ± 1 kcal/mol, Ea = 45 ± 1 kcal/mol
From CC1=C[C@H](O)C[C@H]1Cl
  CC1=CCC(O)=C1.Cl   ΔE 13 ± 1 kcal/mol, Ea = 40 ± 1 kcal/mol
  CC1=CC(O)C=C1.Cl   ΔE 20 ± 1 kcal/mol, Ea = 51 ± 1 kcal/mol
  CC1=C(Cl)CC=C1.O   ΔE 10 ± 1 kcal/mol, Ea = 64 ± 1 kcal/mol
  C[C@H]1[C@@H]2O[C@@H]2C[C@H]1Cl   ΔE 16 ± 1 kcal/mol, Ea = 74 ± 1 kcal/mol
  C/C(=C/C=O)C(C)Cl   ΔE 7 ± 1 kcal/mol, Ea = 88 ± 1 kcal/mol
  CC1=CC[C@H](O)[C@H]1Cl   ΔE 0 ± 1 kcal/mol, Ea = 100 ± 1 kcal/mol
From NC(O)CCl.OC1C=CCC1
  N[C@H](CCl)O[C@H]1CC[C@@H](O)C1   ΔE -14 ± 1 kcal/mol, Ea = 51 ± 1 kcal/mol
  N[C@H](CCl)O[C@H]1CCC[C@@H]1O   ΔE -14 ± 1 kcal/mol, Ea = 56 ± 1 kcal/mol
  N[C@H](O)[C@@H](Cl)[C@@H]1CC[C@H](O)C1   ΔE -24 ± 1 kcal/mol, Ea = 86 ± 1 kcal/mol
From COC#CN(S)C(C)(C)CN
  COC=C=[N+]([S-])C(C)(C)CN   ΔE -10 ± 1 kcal/mol, Ea = 27 ± 1 kcal/mol
  CO[C@H]1[C]N(S)C(C)(C)[C@H]1N   ΔE -17 ± 1 kcal/mol, Ea = 43 ± 1 kcal/mol
  C=C(C)CN.COC=C=NS   ΔE 0 ± 1 kcal/mol, Ea = 43 ± 1 kcal/mol
  CC(C)=CN.COC=C=NS   ΔE -4 ± 1 kcal/mol, Ea = 45 ± 1 kcal/mol